Calculated reaction energies (gas phase, no zero-point energy; reactants and products apart; closed-shell steps only; ±3 kJ/mol)

Reactant: C=C/C=C1/CN1.O=C(O)C(=O)Cl
Product: O=C(O)[C@]1(Cl)OCC=C[C@@]12CN2
Reaction energy: -129 kJ/mol

---

Reactant: CCN(/C=C/O)C(F)(Cl)Cl
Product: C/C=[N+](\[CH-]CO)C(F)(Cl)Cl
Reaction energy: 181 kJ/mol

Reactant: CCN(/C=C/O)C(F)(Cl)Cl
Product: CCN(CC=O)C(F)(Cl)Cl
Reaction energy: -22 kJ/mol

Reactant: CCN(/C=C/O)C(F)(Cl)Cl
Product: C=C.OC/C=N\C(F)(Cl)Cl
Reaction energy: 109 kJ/mol

Reactant: CCN(/C=C/O)C(F)(Cl)Cl
Product: CC/N=C(\F)Cl.O/C=C/Cl
Reaction energy: 53 kJ/mol

---

Reactant: C=C(Cl)OCO.CCNCF
Product: CCN(CF)C(C)(Cl)OCO
Reaction energy: -103 kJ/mol